Lowest calculated barriers found (gas phase, no zero-point energy; products apart)

reactant: N#CC1CNO1
product: C=N.N#CC=O
barrier: 38.9 ± 2.0 kcal/mol
reaction energy: -25.1 ± 0.4 kcal/mol

reactant: N#CC1CNO1
product: N#C/C=C/NO
barrier: 89.5 ± 0.4 kcal/mol
reaction energy: -21.1 ± 0.4 kcal/mol